Calculated reactions, lowest barriers found (gas phase, electronic energies; products apart; closed-shell steps only; from a machine-learned potential, ±0.6 kcal/mol)

From CC1=C(P)C(C)(Cl)CC1
  CC1=CCC(C)=C1P.Cl   ΔE +17.0 kcal/mol   barrier 34.8 kcal/mol  (loss of hydrogen chloride)
  C=C1CCC(C)=C1P.Cl   ΔE +18.4 kcal/mol   barrier 38.6 kcal/mol  (loss of hydrogen chloride)
  C.CC1=CCC(Cl)=C1P   ΔE +21.8 kcal/mol   barrier 81.3 kcal/mol  (loss of methane)

From CC1CCCC(Cl)=N1
  C=C.C=C(Cl)/N=C/C   ΔE +47.0 kcal/mol   barrier 67.4 kcal/mol  (retro-[4+2] cycloaddition)
  C=CCCCC(=N)Cl   ΔE +16.9 kcal/mol   barrier 71.9 kcal/mol
  C.ClC1=CCCC=N1   ΔE +25.4 kcal/mol   barrier 79.7 kcal/mol  (loss of methane)
  C/C=C/CCC(=N)Cl   ΔE +14.9 kcal/mol   barrier 80.2 kcal/mol
  CC1CCC(CCl)=N1   ΔE +2.7 kcal/mol   barrier 84.1 kcal/mol
  C/C=N/C(Cl)=C\CC   ΔE +19.1 kcal/mol   barrier 108.2 kcal/mol

From c1ccc(Cc2ccno2)cc1
  N=C=CC(=O)Cc1ccccc1   ΔE -4.3 kcal/mol   barrier 59.9 kcal/mol
  C1=C/C(=C\c2ccccc2)[OH+][N-]1   ΔE +67.7 kcal/mol   barrier 94.5 kcal/mol  ([1,3] hydrogen shift)
  C1=CC/C(=C\c2ccno2)C=C1   ΔE +26.1 kcal/mol   barrier 94.8 kcal/mol  (hydrogen shift)
  C1=CC2C(=CC1)Cc1oncc12   ΔE +29.7 kcal/mol   barrier 97.2 kcal/mol